Calculated reactions, lowest barriers found (electronic energies, gas phase; products apart, ions in contact; machine-learned potential)

CSC1=CS/C1=C\N

| product | reaction energy (kJ/mol) | barrier (kJ/mol) | kind |
|---|---|---|---|
| CSC(=C=CN)C=S | 57 ± 2 | 143 ± 2 | ring opening |
| CSC1=CSC1[C]N | 125 ± 2 | 255 ± 2 | [1,2] hydrogen shift |

---

CCN1C=CON=C1S

| product | reaction energy (kJ/mol) | barrier (kJ/mol) | kind |
|---|---|---|---|
| CCN1C=CONC1=S | -49 ± 3 | 104 ± 3 | [1,3] hydrogen shift |
| C=C.SC1=NOCC=N1 | 87 ± 3 | 246 ± 3 | loss of ethylene |

---

O=C(C[O-])CC1CC1

| product | reaction energy (kJ/mol) | barrier (kJ/mol) | kind |
|---|---|---|---|
| [O-]/C(=C\C1CC1)CO | -48 ± 1 | 63 ± 1 | [1,4] hydrogen shift |
| [CH2-]CC1CC(=O)CO1 | 92 ± 2 | 151 ± 2 |  |
| [CH2-]C1COCC(=O)C1 | 69 ± 1 | 152 ± 2 | [1,6] shift of a group |
| [O-]/C(=C/O)CC1CC1 | 9 ± 1 | 183 ± 2 | [1,2] hydrogen shift |
| [CH2-]/C=C/CC(=O)CO | 2 ± 1 | 213 ± 2 |  |
| C1=CC1.C=C([O-])CO | 159 ± 1 | 221 ± 1 |  |
| O=C1C[CH-]CCOC1 | 61 ± 1 | 257 ± 9 | [1,5] shift of a group |
| C=C([O-])COC1CC1 | 30 ± 1 | 301 ± 2 | [1,4] shift of a group |